Calculated reaction energies (electronic energies, gas phase; closed-shell steps only; from a machine-learned potential, ±0.6 kcal/mol)

{"reactant": "C[C@H]1CC[C@H]2C(N)=N[C@@H]12", "reactions_kcal_mol": [{"product": "C[C@H]1CC[C@H]2C(=N)N[C@@H]12", "reaction_energy": -1.1, "type": "[1,3] hydrogen shift"}, {"product": "CC1C=NC(N)=CCC1", "reaction_energy": 5.4, "type": "ring opening"}, {"product": "C=C[C@H](C)[C@H]1C=C(N)N1", "reaction_energy": 33.6}, {"product": "C=CCC[C@@H]1C=N[C@H]1N", "reaction_energy": 33.0}, {"product": "C[C@H]1CCC[C@H]1N=C=N", "reaction_energy": -0.9}]}